Calculated reactions (gas phase, electronic energies; relative to separate molecules; closed-shell steps only; from a machine-learned potential, ±3 kJ/mol)

**C=COSCC.CC=C=C(O)F**

| product | barrier (kJ/mol) |
|---|---|
| C/C=C(\C(=O)F)C(C)OSCC | 72 |
| C/C=C(/SCC)C(=O)F.CC=O | 123 |
| C=C(OSCC)C(O)(F)/C=C\C | 370 |

---

**CC1=NC[O+]([BH-]2OC2(N)F)C1**

| product | barrier (kJ/mol) |
|---|---|
| C/C1=N/COBOC(N)(F)C1 | 206 |

---

**F[C@@]1(Br)C[C@H]2N[C@@H]1CS2**

| product | barrier (kJ/mol) |
|---|---|
| F[C@@]1(Br)CC=N[C@@H]1CS | 194 |
| CS[C@H]1C[C@@](F)(Br)C=N1 | 416 |

---

**C#CO/C(Cl)=C(\C)O**

| product | barrier (kJ/mol) |
|---|---|
| C=C1OC1(Cl)C(C)=O | 242 |
| C.C#COC(Cl)=C=O | 407 |